[R]CC#N with furan (addition): calculated barriers for 9 substituents R (gas phase, electronic energies; relative to separate molecules; closed-shell steps only; lowest routes found; machine-learned potential, ±0.7 kcal/mol)

R = acetyl: CC(=O)CC#N.c1ccoc1 → CC(=O)C=C=NC1CC=CO1

barrier, kcal/mol
CC(=O)CC#N.c1ccoc1 → CC(=O)C=C=NC1CC=CO1: 44.6
C=CCC#N.c1ccoc1 → C=CC=C=NC1CC=CO1: 49.3
N#CCBr.c1ccoc1 → BrC=C=NC1CC=CO1: 50.2
N#CCCl.c1ccoc1 → ClC=C=NC1CC=CO1: 50.4
N#CCC(F)F.c1ccoc1 → FC(F)C=C=NC1CC=CO1: 51.9
N#CCCF.c1ccoc1 → FCC=C=NC1CC=CO1: 52.7
CCC#N.c1ccoc1 → CC=C=NC1CC=CO1: 54.0
N#CCCN.c1ccoc1 → NCC=C=NC1CC=CO1: 54.4
CC#N.c1ccoc1 → C=C=NC1CC=CO1: 55.1